[R]C=CC=O with borohydride (hydrogen transfer between molecules): computed barriers against R (gas phase, no zero-point energy; relative to the pair in contact; products in contact; lowest routes found; from a machine-learned potential, ±0.6 kcal/mol)

R = phenoxy: O=C/C=C/Oc1ccccc1.[BH4-] → B.[O-]/C=C\COc1ccccc1

| R | barrier (kcal/mol) | reaction energy (kcal/mol) |
|---|---|---|
| silyl | 6 | 2 |
| isopropenyl | 7 | 4 |
| phenoxy | 10 | 6 |
| methylthio | 12 | 8 |
| difluoromethyl | 13 | 9 |
| vinyl | 15 | 11 |
| tert-butyl | 17 | 13 |